Calculated reactions, lowest barriers found (electronic energies, gas phase; products apart; closed-shell steps only)

reaction, barrier, reaction energy (kJ/mol)
OB(O)C1=NNCC1>>OB(O)C1=CC[NH2+][N-]1  254 ± 2  167 ± 2
OB(O)C1=NNCC1>>C=[NH+][N-]C(=C)B(O)O  284 ± 2  164 ± 2
OB(O)C1=NNCC1>>C/C=C(\N=N)B(O)O  337 ± 3  71 ± 2
OB(O)C1=NNCC1>>C=CN.N#CB(O)O  356 ± 2  15 ± 2
C1CC(C2CC2)=NN1>>[CH-]1CC(C2CC2)N=[NH+]1  250 ± 2  114 ± 2
C1CC(C2CC2)=NN1>>C=CCC1=NNCC1  255 ± 9  -20 ± 2
C1CC(C2CC2)=NN1>>C=[NH+][N-]C(=C)C1CC1  273 ± 2  157 ± 2
C1CC(C2CC2)=NN1>>C1CC(=C2CC2)NN1  340 ± 2  114 ± 2
C1CC(C2CC2)=NN1>>C/C=C(\N=N)C1CC1  357 ± 3  81 ± 2